Calculated start, saddle point and product (electronic energies, gas phase; machine-learned potential, ±1.5 kJ/mol)

CC(=O)C1(C)OCO1 → C=O.CC(=O)C(C)=O (retro-[2+2] cycloaddition)

Start (Å)
C -1.54 1.33 -0.55
C -1.04 0.33 0.46
O -1.69 -0.05 1.40
C 0.39 -0.19 0.22
C 1.44 0.87 0.31
O 0.40 -0.94 -1.01
C 0.55 -2.10 -0.20
O 0.68 -1.35 1.00
H -2.62 1.33 -0.54
H -1.16 1.10 -1.54
H -1.19 2.33 -0.27
H 1.24 1.67 -0.40
H 1.45 1.28 1.32
H 2.41 0.43 0.09
H 1.45 -2.67 -0.44
H -0.34 -2.73 -0.20

Saddle point (Å), 143 kJ/mol above the start
C -1.33 1.25 -0.65
C -0.88 0.17 0.28
O -1.60 -0.36 1.11
C 0.60 -0.10 0.39
C 1.55 1.02 0.52
O -0.16 -1.13 -1.16
C 0.16 -2.08 -0.25
O 1.03 -1.28 0.68
H -2.35 1.03 -0.96
H -0.70 1.32 -1.53
H -1.33 2.21 -0.13
H 1.53 1.60 -0.41
H 1.22 1.69 1.32
H 2.56 0.66 0.71
H 0.82 -2.88 -0.60
H -0.69 -2.46 0.33

Product (Å), -23 kJ/mol from the start
C -1.39 1.30 -0.09
C -0.81 0.18 0.72
O -1.49 -0.65 1.26
C 0.73 0.08 0.85
C 1.58 1.14 0.21
O 0.06 -1.29 -1.49
C -0.04 -2.39 -1.00
O 1.20 -0.85 1.46
H -2.47 1.21 -0.12
H -0.99 1.27 -1.10
H -1.12 2.27 0.34
H 1.42 1.12 -0.87
H 1.30 2.13 0.57
H 2.62 0.95 0.43
H -0.08 -3.28 -1.63
H -0.09 -2.52 0.09

Changing bonds at start, saddle and product (Å; atoms numbered as listed): C4–O6 1.44, 2.01, 2.79; C7–O8 1.42, 1.51, 3.15